Isomers, calculated energies in kcal/mol (gas phase, electronic energies; best shapes found)

CC1OCCOCS1  0.0
COCCOC(C)=S  0.6 ± 0.6
C=COC(C)SCO  6.1 ± 0.6
C=COCSC(C)O  7.5 ± 0.6
C=CSCOCCO  12.9 ± 0.6
C=COCCOCS  17.6 ± 0.6
C=[O+]CCOC(C)[S-]  64.7 ± 2.1

CC(=O)C(Br)=C=CCl  0.0
C=C(O)C(Br)=C=CCl  10.8 ± 0.6
C/C(O)=C(\Br)C#CCl  10.8 ± 0.6
CC(O)=C=C=C(Cl)Br  18.4 ± 0.6

CC1=C(C)CC(N)=NC1  0.0
CC(C)=C(C)CN=C=N  24.5 ± 0.6
C[C@@H]1C=C(N)N2C[C@@]12C  25.5 ± 0.7
CC1=C[C@@H](N)N2C[C@]12C  26.0 ± 0.6

C[C@@]12COC[C@]1(C)S2  0.0
CC1(C)COCC1=S  2.0 ± 0.6
CCC1(C)OCC1=S  17.4 ± 0.6
C=C(C)COCC=S  27.8 ± 0.6